[4+2] cycloaddition, calculated barrier and reaction energy (gas phase, no zero-point energy; relative to separate molecules; from a machine-learned potential)

(barrier, reaction energy; kcal/mol)
- C=CC=C=C=S.NB1CC=C1Cl → NB1C[C@@H]2C(=C=S)C=CC[C@]12Cl: 10.9 ± 0.8, -54.6 ± 0.8
- CN(C#N)PO.S=C=CC(=S)Br → CN(PO)c1nc(=S)cc(Br)s1: 17.5 ± 0.9, -45.7 ± 0.8
- BC(=C)CC=C.BCC(=C)N=C → BCC1=NCC(B)(CC=C)CC1: 10.7 ± 0.8, -41.3 ± 0.9
- C=CC=C=C=S.NB1CC=C1Cl → C=C[C@@H]1C#CS[C@H]2CB(N)[C@]21Cl: 21.3 ± 0.8, -1.8 ± 0.8
- C=C/C=C\S.CCC1=CC1S → CC[C@@]12CC=C[C@H](S)[C@@H]1[C@H]2S: 20.8 ± 0.8, -65.3 ± 0.8
- C=C(F)N=S.Cc1ccoc1C → CC1=C(C)[C@@H]2SN=C(F)C[C@@H]2O1: 2.0 ± 2.2, -50.5 ± 2.2